Calculated relative energies of isomers, eV (gas phase, electronic energies; best shapes found; ±0.03 eV)

isomer,energy
C/C=C/c1c[n+](C)[c-]n1C,0.00
C=C(C)c1c[n+](C)[c-]n1C,0.01
Cn1[c-][n+](C)cc1C1CC1,0.38
CN1[C]C(C2CC2)N(C)[C]1,2.47

isomer,energy
CC(C#CC=O)C(=N)C=N,0.00
C[C@@H]1C(=N)[C@H](N)C1=C=C=O,0.21
C=CC(=N)C(N)C#CC=O,0.41
C[C@@H]1C(=N)[C@@H]2NC(O)=C=C12,1.48